Calculated relative energies of isomers, eV (electronic energies, gas phase; best shapes found; from a machine-learned potential, ±0.03 eV)

CCC1(C)CN=CC1(C)C < CCC1(C)C=NCC1(C)C < CCC1(C)C(=N)CC1(C)C < CC[C@]1(C)[C@@H]2N[C@@H]2C1(C)C < CCC1(C)C=[NH+][CH-]C1(C)C < C/C=C(\C)C(C)(C)C1[CH-][NH2+]1
0.00, 0.01, 0.50, 1.48, 1.57, 3.47

CC1(C)CNC(=N)C1F < CC(C)(CN)C(F)C#N < CC1(C)[C@@H](F)C(=N)[C@H]1N < [C-]#[N+][C@](C)(CN)[C@@H](C)F < CC1(C)CNN[C]C1F
0.00, 0.38, 1.06, 1.09, 2.84